Isomers by computed energy, kcal/mol (electronic energies, gas phase; best shapes found; from a machine-learned potential, ±0.6 kcal/mol)

C[Si@H]1CC[C@](C)(CC[SiH3])C1 < C/C(=C/C[SiH3])CC[SiH](C)C < C/[SiH]=C/CC(C)(C)CC[SiH3] < CCC(C)(/C=[SiH]/C)CC[SiH3] < C=[SiH]CCC(C)(C)CC[SiH3]
0, 11, 42, 43, 45

---

CSC1=C(C)N[C@H](N)[C@@H]1C < CS[C@@H](C(C)=N)[C@@H](C)C=N < CS/C(=C(\C)N)C(C)C=N
0, 9, 10

---

CC#CC(C)C(=O)Cl < C=CC(O)(Cl)C#CC < C=C=C1[C@H](C)[C@@]1(O)Cl
0, 22, 38

---

O=C1C=CC(Br)CC1 < O=C1CCC=CC1Br < OC1=CC=C(Br)CC1 ≈ OC1=CCC(Br)C=C1 < C=CC(Br)CC=C=O < OC1=C=CC(Br)CC1 < Br[C@H]1CCC2=C[C@@H]1O2
0, 4, 11, 11, 29, 51, 72

---

CC1(C#N)OCCCO1 < C[C@@]12OC[C@@H](CO1)C2=N < C=CCOC(C)(O)C#N < C=C(C#N)OCCCO < C[C@]12[C]N[C@H](CCO1)O2 < CC(=C=N)OCCC=O
0, 9, 15, 19, 35, 38

---

CC1=C[C@@]2(C)C[C@@H]1[C@H](F)O2 < CC#C[C@H](C)[C@H](C)C(=O)F < C=C[C@H](F)O[C@@H](C)C#CC < CC1=C=C(C)[C@H](C)[C@H](F)O1
0, 10, 44, 45